Isomers by computed energy, eV (gas phase, electronic energies; best shapes found; ±0.03 eV)

| isomer | energy |
|---|---|
| CC1=CSC(C)(N)C=C1 | 0.00 |
| C/C(C=S)=C/C=C(\C)N | 0.51 |
| CC1=C[C@H]2C[C@@]2(N)SC1 | 0.65 |

| isomer | energy |
|---|---|
| CC(=O)C1NCCCNC1=O | 0.00 |
| C=CCNC(=O)C(N)C(C)=O | 0.30 |
| C=CCNC(=O)C(N)C(=C)O | 0.75 |

| isomer | energy |
|---|---|
| CNC(=O)C(N)OC | 0.00 |
| C/N=C(/O)C(N)OC | 0.75 |
| C[NH2+]/C([O-])=C(\N)OC | 1.91 |

| isomer | energy |
|---|---|
| CC#CCNC(=O)CN | 0.00 |
| C/C=C1\CN1C(=O)CN | 0.71 |
| C=C=C(C)OC(=N)CN | 0.89 |